[1,3] hydrogen shift: 15 computed examples (gas phase, no zero-point energy; closed-shell steps only)

(barrier, reaction energy; kcal/mol)
CS(=O)CC(=S)Br | CS(=O)/C=C(\S)Br | 56.7 ± 0.5 | +4.0 ± 0.5
C#CCCC([SiH3])=S | C#CCCC(=[SiH2])S | 53.6 ± 0.5 | +18.3 ± 0.5
C#CC1=CC(=S)CC1 | C#CC1=CC(S)=CC1 | 62.5 ± 0.6 | +6.0 ± 0.6
[SiH3]CC(=S)c1cccs1 | [SiH3]/C=C(\S)c1cccs1 | 52.6 ± 0.6 | +6.6 ± 0.6
C#CCC(=S)OC(F)(F)F | C#C/C=C(\S)OC(F)(F)F | 61.5 ± 0.7 | +4.2 ± 0.7
COC(=O)CS(=O)[O-] | CO/C([O-])=C\S(=O)O | 37.8 ± 0.6 | +19.4 ± 0.6
COCC(=S)CC1CO1 | COC/C(S)=C/C1CO1 | 62.8 ± 0.6 | +0.6 ± 0.6
CC#CCC(O)=S | CC#C/C=C(\O)S | 55.8 ± 0.5 | +7.7 ± 0.5
CSCS(=O)[O-] | CS/C=S(/[O-])O | 42.1 ± 0.4 | +30.8 ± 0.4
CC1=C=NC(=S)CC1C | CC1=C=NC(S)=CC1C | 61.1 ± 0.6 | +6.7 ± 0.6
CC(=S)CO | C/C(S)=C\O | 58.7 ± 0.3 | +2.4 ± 0.4
C[C@@]1(N)C[C@H]1CF | CC1([NH3+])C[C-]1CF | 69.0 ± 0.5 | +65.8 ± 0.5
C=CC(=O)C([SiH3])CCC | C=C/C(O)=C(/[SiH3])CCC | 60.0 ± 0.6 | +8.1 ± 0.6
[SiH3]CC=S | [SiH3]/C=C\S | 54.5 ± 0.3 | +2.7 ± 0.3
CC(C)CS(=O)[O-] | CC(C)/C=S(/[O-])O | 47.2 ± 0.5 | +36.7 ± 0.5